Reactions found by calculation (gas phase, electronic energies; reactants and products apart; closed-shell steps only)

C(=[O:3])[O:4][OH:5].O=C[CH:1]=[CH2:2] → C([OH:3])=[O:4].O=C[CH:1]1[CH2:2][O:5]1 (exchange): broken O4–O5, O5–H6; formed C1–O5, C2–O5, O3–H6; barrier 20.3 ± 0.3 kcal/mol   reaction energy -45.9 ± 0.3 kcal/mol

O=CO[OH:3].O=C[CH:2]=[CH2:1] → O=CO[O:3][CH:2](C=O)[CH3:1] (addition): broken O3–H4; formed C1–H4, C2–O3; barrier 47.3 ± 0.3 kcal/mol   reaction energy -14.7 ± 0.3 kcal/mol


CCC1C[NH:4][O:3][CH2:2]C1=[CH2:1] → CCC(C[N:4]=[O:3])C([CH3:1])=[CH2:2] (rearrangement): broken C2–O3, N4–H5; formed C1–H5; barrier 50.7 ± 0.7 kcal/mol   reaction energy 12.2 ± 0.6 kcal/mol

C=C1C[O:1][NH:2][CH2:3]C1CC → C=C(C[OH:1])C(CC)[CH:3]=[NH:2] (rearrangement): broken O1–N2, C3–H4; formed O1–H4; barrier 61.0 ± 2.1 kcal/mol   reaction energy -24.8 ± 0.6 kcal/mol

C=C1C(CC)C[NH:2]O[CH2:1]1 → C=C1C(CC)C[NH2+:2]O[CH-:1]1 (hydrogen shift): broken C1–H3; formed N2–H3; barrier 69.0 ± 0.6 kcal/mol   reaction energy 67.6 ± 0.6 kcal/mol

C=C1C(CC)C[NH:3][O:2][CH2:1]1 → C=C1[C@H](CC)C[NH:3][C@H:1]1[OH:2] (rearrangement): broken C1–H4, O2–N3; formed C1–N3, O2–H4; barrier 81.8 ± 2.1 kcal/mol   reaction energy -37.6 ± 0.6 kcal/mol

C=C1C(CC)C[NH:3][O:2][CH2:1]1 → C=C1[C@H](CC)C[NH:3][C@@H:1]1[OH:2] (rearrangement): broken C1–H4, O2–N3; formed C1–N3, O2–H4; barrier 87.9 ± 2.1 kcal/mol   reaction energy -37.5 ± 0.6 kcal/mol


CC1=C[C:1](=N)[C:2]1(C)N → C/C(C=[C:1]=N)=[C:2](/C)N (ring opening): broken C1–C2; barrier 32.2 ± 0.6 kcal/mol   reaction energy 2.2 ± 0.6 kcal/mol

CC1=C[C:1](=N)[C:2]1(C)N → C/C(C=[C:1]=N)=[C:2](\C)N (ring opening): broken C1–C2; barrier 41.4 ± 0.6 kcal/mol   reaction energy 2.7 ± 0.6 kcal/mol

C[C:1]1=CC(=N)[C:2]1(C)[NH2:3] → C/[CH:1]=C/C(=N)[C:2](C)=[NH:3] (rearrangement): broken C1–C2, N3–H4; formed C1–H4; barrier 61.3 ± 2.1 kcal/mol   reaction energy -9.3 ± 0.6 kcal/mol

CC1=C[C:1](=[NH:2])[C:3]1(C)N → C/C(=C/[C:1]#[N:2])[CH:3](C)N (rearrangement): broken C1–C3, N2–H4; formed C3–H4; barrier 79.1 ± 0.7 kcal/mol   reaction energy -19.8 ± 0.6 kcal/mol

CC1([NH2:3])C(=N)[CH:2]=[C:1]1C → C[C@@]12C(=N)[CH2:2][C@:1]1(C)[NH:3]2 (rearrangement): broken N3–H4; formed C1–N3, C2–H4; barrier 83.3 ± 0.6 kcal/mol   reaction energy 11.0 ± 0.6 kcal/mol


COC[NH2:1].[SiH4:2] → COC[NH:1][SiH3:2].[H:3][H:4] (exchange): broken N1–H3, Si2–H4; formed N1–Si2, H3–H4; barrier 45.0 ± 0.3 kcal/mol   reaction energy -5.9 ± 0.3 kcal/mol

C[O:2][CH2:1]N.[SiH4:3] → C[O:2][SiH3:3].N[CH3:1] (exchange): broken C1–O2, Si3–H4; formed C1–H4, O2–Si3; barrier 54.2 ± 0.4 kcal/mol   reaction energy -30.4 ± 0.4 kcal/mol

NC[O:1][CH3:2].[SiH4:3] → NC[O:1][SiH3:3].[CH4:2] (exchange): broken O1–C2, Si3–H4; formed O1–Si3, C2–H4; barrier 68.6 ± 0.4 kcal/mol   reaction energy -42.5 ± 0.4 kcal/mol

CO[CH2:1]N.[SiH4:2] → CO[CH:1](N)[SiH3:2].[H:3][H:4] (exchange): broken C1–H3, Si2–H4; formed C1–Si2, H3–H4; barrier 81.2 ± 0.4 kcal/mol   reaction energy 11.0 ± 0.3 kcal/mol

NCO[CH3:1].[SiH4:2] → NCO[CH2:1][SiH3:2].[H:3][H:4] (exchange): broken C1–H3, Si2–H4; formed C1–Si2, H3–H4; barrier 83.5 ± 0.3 kcal/mol   reaction energy 9.8 ± 0.3 kcal/mol


CC(O)(ON)C([CH2:1]C)=[O:2] → CC(O)(ON)/C(=[CH:1]/C)[OH:2] ([1,3] hydrogen shift): broken C1–H3; formed O2–H3; barrier 76.8 ± 0.6 kcal/mol   reaction energy 12.5 ± 0.6 kcal/mol

CC[C:1](=O)[C:2](C)(ON)[OH:3] → CC[CH:1]=O.C[C:2](ON)=[O:3] (fragmentation): broken C1–C2, O3–H4; formed C1–H4; barrier 89.4 ± 0.6 kcal/mol   reaction energy 6.9 ± 0.6 kcal/mol


CC(C=[CH2:4])=[CH2:3].COC/[CH:1]=[CH:2]/C=O → COC[C@H:1]1[C@H:2](C=O)[CH2:4]C=C(C)[CH2:3]1 ([4+2] cycloaddition): formed C1–C3, C2–C4; barrier 19.4 ± 0.5 kcal/mol   reaction energy -41.7 ± 0.5 kcal/mol

C=C[C:4](C)=[CH2:3].COC/[CH:1]=C/C=[O:2] → C=C[C@:4]1(C)[C@@H:1](COC)C=C[O:2][CH2:3]1 ([4+2] cycloaddition): formed C1–C4, O2–C3; barrier 34.3 ± 0.5 kcal/mol   reaction energy -22.2 ± 0.5 kcal/mol

C=CC(=[CH2:3])[CH3:4].COC/[CH:1]=[CH:2]/C=O → C=CC([CH2:3][CH:2](C=O)[CH2:1]COC)=[CH2:4] (addition): broken C4–H5; formed C1–H5, C2–C3; barrier 35.5 ± 0.5 kcal/mol   reaction energy -19.2 ± 0.5 kcal/mol

C=[CH:4]C(C)=[CH2:3].COC/[CH:1]=[CH:2]/C=O → C=[C:4]=C(C)[CH2:3][CH:1](COC)[CH2:2]C=O (addition): broken C4–H5; formed C1–C3, C2–H5; barrier 39.5 ± 0.5 kcal/mol   reaction energy -7.9 ± 0.5 kcal/mol


CN(C)[CH:3]=[CH2:2].NC[SH:1] → CN(C)[CH:3]([S:1]CN)[CH3:2] (addition): broken S1–H4; formed S1–C3, H4–C2; barrier 22.2 ± 0.6 kcal/mol   reaction energy -19.3 ± 0.6 kcal/mol

CN(C)[CH:3]=[CH2:2].NC[SH:1] → CN(C)[CH2:3][CH2:2][S:1]CN (addition): broken S1–H4; formed S1–C2, H4–C3; barrier 66.4 ± 0.7 kcal/mol   reaction energy -17.8 ± 0.6 kcal/mol


CC(C)[CH:2](/C=[CH:1]/C)[O:3][CH2:4]C → CC(C)/[CH:2]=C/[CH2:1]C.C[CH:4]=[O:3] (loss of acetaldehyde): broken C2–O3, C4–H5; formed C1–H5; barrier 48.0 ± 0.4 kcal/mol   reaction energy 6.5 ± 0.4 kcal/mol

CCOC(C(C)[CH3:3])/[CH:2]=[CH:1]/C → CCO[C@@H]1[C@H](C)[CH2:3][C@H:1](C)[CH2:2]1 (rearrangement): broken C3–H4; formed C1–C3, C2–H4; barrier 105.8 ± 0.4 kcal/mol   reaction energy -14.1 ± 0.4 kcal/mol